Computed reactions and their energies (gas phase, no zero-point energy; products apart; closed-shell steps only; ±0.8 kcal/mol)

{
  "reactant": "CC(=O)c1ncccc1P(C)C",
  "reactions_kcal_mol": [
    {
      "product": "CC(=O)C1=NCC=CC12CP2C",
      "reaction_energy": 33.1
    },
    {
      "product": "C=PC.CC(=O)c1ccccn1",
      "reaction_energy": 29.2
    }
  ]
}

{
  "reactant": "FC(F)c1ncccc1S",
  "reactions_kcal_mol": [
    {
      "product": "F.F/C=C1/N=CC=CC1=S",
      "reaction_energy": 35.9,
      "type": "loss of hydrogen fluoride"
    },
    {
      "product": "FC(F)C1=NC=C[C@H]2S[C@@H]12",
      "reaction_energy": 24.9
    },
    {
      "product": "FC(F)C1N=CC=CC1=S",
      "reaction_energy": 24.2,
      "type": "[1,3] hydrogen shift"
    },
    {
      "product": "FC(F)C1=NC=CCC1=S",
      "reaction_energy": 29.8,
      "type": "hydrogen shift"
    },
    {
      "product": "FC(F)C1=NCC=CC1=S",
      "reaction_energy": 25.3,
      "type": "[1,5] hydrogen shift"
    }
  ]
}

{
  "reactant": "O=Cc1cccnc1N[N+](=O)[O-]",
  "reactions_kcal_mol": [
    {
      "product": "O=Cc1cccnc1/N=[N+](\\[O-])O",
      "reaction_energy": 9.7,
      "type": "[1,3] hydrogen shift"
    },
    {
      "product": "N=c1c(C=O)cccn1[N+](=O)[O-]",
      "reaction_energy": 21.4,
      "type": "shift of a group"
    },
    {
      "product": "N=C1N=CC=CC1(C=O)ON=O",
      "reaction_energy": 17.6,
      "type": "[2,3] sigmatropic shift"
    },
    {
      "product": "N=[N+]([O-])Oc1ncccc1C=O",
      "reaction_energy": 14.0,
      "type": "[1,3] shift of a group"
    },
    {
      "product": "O=Cc1cccnc1NON=O",
      "reaction_energy": 14.2,
      "type": "[1,2] shift of a group"
    }
  ]
}

{
  "reactant": "CC(=O)Oc1ccccn1",
  "reactions_kcal_mol": [
    {
      "product": "C=C=O.O=C1CC=CC=N1",
      "reaction_energy": 53.7,
      "type": "loss of ketene"
    },
    {
      "product": "CC(=O)OC1C=CC=C=N1",
      "reaction_energy": 73.6,
      "type": "[3,3] sigmatropic shift"
    },
    {
      "product": "CC(=O)OC1=NC=C=CC1",
      "reaction_energy": 75.8
    }
  ]
}

{
  "reactant": "CSc1cccnc1C(N)=O",
  "reactions_kcal_mol": [
    {
      "product": "CSc1cccnc1C(=N)O",
      "reaction_energy": 15.1,
      "type": "[1,3] hydrogen shift"
    },
    {
      "product": "CO/C(N)=C1/N=CC=CC1=S",
      "reaction_energy": 34.0,
      "type": "[1,5] shift of a group"
    },
    {
      "product": "CSC1=C2NC(C=C1)NC2=O",
      "reaction_energy": 65.1
    }
  ]
}

{
  "reactant": "CC(=O)Nc1ncccc1-c1ccco1",
  "reactions_kcal_mol": [
    {
      "product": "CC(=O)/N=c1/[nH]cccc1-c1ccco1",
      "reaction_energy": 15.2,
      "type": "hydrogen shift"
    },
    {
      "product": "CC(=O)C1C=CO/C1=C1\\C=CC=NC1=N",
      "reaction_energy": 37.8,
      "type": "[1,5] shift of a group"
    },
    {
      "product": "CC(=O)/N=C1/N=CC=C/C1=C1/CC=CO1",
      "reaction_energy": 43.2,
      "type": "[1,5] hydrogen shift"
    }
  ]
}